Computed reactions, easiest found (gas phase, no zero-point energy; reactants and products apart; closed-shell steps only; ±0.6 kcal/mol)

From CC(N)(F)[SiH3].NNc1ncc(Br)o1

| product | reaction energy (kcal/mol) | barrier (kcal/mol) |
|---|---|---|
| C[C@](N)(F)[SiH2][C@]1(NN)N=C[C@@H](Br)O1 | -14.3 | 40.1 |
| C[C@](N)(F)[SiH2][C@]1(Br)C=N[C@@H](NN)O1 | -17.2 | 41.8 |

---

From C=C=NC(=O)OC#CN

| product | reaction energy (kcal/mol) | barrier (kcal/mol) |
|---|---|---|
| C=C(N=C=O)C([O-])=C=[NH2+] | -35.3 | 8.3 |
| C#CN=C=O.NC#CO | 23.8 | 57.9 |
| NC#COc1ncco1 | -11.9 | 64.0 |
| C=C=NC(=O)OC=C=N | -19.2 | 77.3 |